Isomers by computed energy, kJ/mol (gas phase, no zero-point energy; best shapes found; ±3 kJ/mol)

C=C(/C=C/CC)C(=O)F < CCCC1=C(C(=O)F)C1 < CC/C=C1\C\C1=C(\O)F < CCCC1=CC/1=C(\O)F
0, 134, 212, 273

CCC(NN)C(C)=O < CC/C(NN)=C(\C)O < C=C(O)C(CC)NN
0, 40, 56